Calculated reactions, lowest barriers found (gas phase, no zero-point energy; relative to separate molecules; ±0.03 eV)

Start: C=C(N)BC.C[C@H]1C[C@H]2S[C@@H]12
1. C=C(N)B(C)S[C@@H]1C[C@H](C)C1; barrier 1.21 eV   ΔE = -2.27 eV